Computed reactions, easiest found (gas phase, no zero-point energy; relative to separate molecules; closed-shell steps only; ±4 kJ/mol)

# CP1=[O+]OC=1[S-].OC1C2=NON(O)ON21

| product | barrier (kJ/mol) | reaction energy (kJ/mol) | kind |
|---|---|---|---|
| CP1OO[C@@]1(S)ON1ON=C2[C@H](O)N2O1 | 182 | -8 | addition |